Calculated start, saddle point and product (electronic energies, gas phase; ±0.6 kcal/mol)

CO[SiH2][Si](C)(C)C.[Cl-] → CCl.C[Si](C)(C)[SiH2][O-] (substitution at carbon)

22
reactant, positions in Å
Si -1.37 0.49 -0.55
Cl -0.81 0.38 2.58
Si 0.93 0.24 -0.22
C 1.73 1.70 0.65
C 1.41 -1.38 0.57
C 1.69 0.22 -1.96
H -1.50 0.69 -2.04
H -1.98 1.70 0.04
H 2.82 1.60 0.65
H 1.49 2.64 0.14
H 1.36 1.76 1.67
H 0.98 -2.22 0.01
H 1.04 -1.42 1.59
H 2.50 -1.50 0.57
H 2.78 0.15 -1.91
H 1.43 1.12 -2.52
H 1.33 -0.64 -2.54
C -3.17 -1.10 0.76
O -2.30 -0.86 -0.33
H -2.62 -1.10 1.70
H -3.94 -0.32 0.81
H -3.65 -2.06 0.58

22
transition state, 73 kcal/mol above the reactant
Si -1.38 0.37 -0.68
Cl -1.17 -0.21 2.36
Si 0.95 0.22 -0.41
C 1.67 1.69 0.52
C 1.55 -1.36 0.42
C 1.76 0.23 -2.13
H -1.53 0.66 -2.16
H -1.83 1.66 -0.06
H 2.76 1.62 0.59
H 1.43 2.63 0.02
H 1.26 1.72 1.53
H 1.13 -2.24 -0.08
H 1.21 -1.38 1.46
H 2.64 -1.42 0.39
H 2.85 0.18 -2.06
H 1.49 1.13 -2.69
H 1.42 -0.63 -2.71
C -3.26 -0.94 1.51
O -2.26 -0.91 -0.31
H -3.28 -1.01 2.59
H -3.76 -0.07 1.12
H -3.47 -1.87 1.00

22
product, 22 kcal/mol relative to the reactant
Si -1.65 0.27 -1.23
Cl -0.64 -0.86 3.65
Si 0.68 0.15 -0.87
C 1.27 1.51 0.31
C 1.19 -1.48 -0.08
C 1.71 0.34 -2.45
H -1.88 -0.81 -2.27
H -1.81 1.52 -2.07
H 2.34 1.41 0.53
H 1.10 2.50 -0.12
H 0.72 1.45 1.25
H 0.93 -2.33 -0.72
H 0.69 -1.61 0.88
H 2.27 -1.52 0.09
H 2.78 0.28 -2.23
H 1.51 1.30 -2.93
H 1.47 -0.45 -3.17
C -2.27 -0.49 2.98
O -2.50 0.18 0.08
H -2.89 -1.36 3.15
H -2.65 0.37 3.53
H -2.19 -0.27 1.91

Changing bonds at start, saddle and product (Å; atoms numbered as listed): C18-O19 1.41, 2.08, 2.98; Cl2-C18 3.33, 2.37, 1.80